Computed reactions, easiest found (electronic energies, gas phase; products apart; closed-shell steps only; ±0.02 eV)

# C=CCC(C)(N)N

| product | reaction energy (eV) | barrier (eV) | kind |
|---|---|---|---|
| C=CC.CC(=N)N | 0.35 | 2.22 | loss of propene |
| C=CCC(C)=N.N | 0.50 | 2.47 | loss of ammonia |
| C=CCC(=C)N.N | 0.64 | 3.09 | loss of ammonia |
| C[C@@H]1C[C@@](C)(N)N1 | 0.19 | 3.23 |  |

# CC[C@@H](C(C)C)[C@H](F)ON

| product | reaction energy (eV) | barrier (eV) | kind |
|---|---|---|---|
| CC/C(=C\ON)C(C)C.F | 0.81 | 2.32 | loss of hydrogen fluoride |
| CC[C@@H](C(C)C)[C@H](F)[NH2+][O-] | 1.02 | 3.67 | [1,2] shift of a group |

# COC1(SC)CCO1

| product | reaction energy (eV) | barrier (eV) | kind |
|---|---|---|---|
| C=C(OC)SC.C=O | 0.73 | 1.92 | retro-[2+2] cycloaddition |
| C=C.COC(=O)SC | -0.52 | 2.36 | retro-[2+2] cycloaddition |
| COCCC(=S)OC | -0.40 | 3.35 |  |